Calculated relative energies of isomers, kJ/mol (gas phase, no zero-point energy; best shapes found; machine-learned potential, ±3 kJ/mol)

| isomer | energy |
|---|---|
| O=C(O)C(CF)NCCO | 0 |
| OCCNC(CF)=C(O)O | 92 |
| O=C(O)C([CH-]F)[NH2+]CCO | 253 |